[3+2] cycloaddition: 25 computed examples (gas phase, no zero-point energy; relative to separate molecules; closed-shell steps only; from a machine-learned potential, ±0.6 kcal/mol)

(barrier; kcal/mol)
- C=[O+][O-].N#CC(N)=O → NC(=O)C1=NCOO1: -7
- N#Cc1ccc(Cl)cc1.O=[N+]([O-])O → N#CC1=CC=C(Cl)[C@@H]2ON(O)O[C@H]12: 47
- C#[N+][O-].CC(=O)OC#N → CC(=O)Oc1ncno1: 15
- N#Cc1ccc(Cl)cc1.O=[N+]([O-])O → N#CC1=C[C@@H]2ON(O)O[C@]2(Cl)C=C1: 52
- C#CC#N.CN=[N+]=[N-] → C#Cc1nnnn1C: 25
- C=[N+](C)[O-].N#CCCl → CN1CN=C(CCl)O1: 11
- C=[N+](C)[O-].N#Cc1ccc(C(F)(F)F)cc1 → CN1C[C@@H]2C=C(C#N)C=C[C@]2(C(F)(F)F)O1: 23
- CN=[N+]=[N-].N#CC(=O)O → Cn1nnnc1C(=O)O: 20
- C#N.CN=[N+]=[N-] → Cn1ncnn1: 28
- C=CCC#N.CN=[N+]=[N-] → C=CCc1nnnn1C: 26
- C#N.C=[O+][O-] → C1=NOOC1: 14
- C=[N+]=[N-].N#CC(N)=O → N#CC1(N)N=NCO1: 28
- C#N.C#[N+][O-] → c1ncon1: 15
- C=[N+](C)[O-].N#COc1ccccc1 → CN1CN=C(Oc2ccccc2)O1: 13
- C=[N+](C)[O-].N#CC(F)F → CN1CN=C(C(F)F)O1: 9
- CN=[N+]=[N-].N#CC(=O)O → Cn1nnc(C(=O)O)n1: 25
- C[Si](C)(C)C#N.O=[O+][O-] → C[Si](C)(C)C1=NOOO1: 18
- C=[O+][O-].CC(C)C#N → CC(C)C1=NCOO1: -3
- C#[N+][O-].N#C[SiH3] → [SiH3]c1ncno1: 12
- C=CCC#N.CN=[N+]=[N-] → CN1N=NCC1CC#N: 19
- CN=[N+]=[N-].N#CO → Cn1nnc(O)n1: 25
- N#CCc1ccccc1.O=[O+][O-] → N#CC[C@@]12C=CC=C[C@@H]1OOO2: 16
- C=CCC#N.C=[N+](C)[O-] → CN1CCC(CC#N)O1: 9
- C#[N+][O-].COCC#N → COCc1ncno1: 16
- N#Cc1ccc(N)cc1.O=[O+][O-] → Nc1ccc(C2=NOOO2)cc1: 19